Easiest reactions found, calculated (gas phase, no zero-point energy; reactants and products apart; closed-shell steps only; machine-learned potential)

C=CC(=C)C.OCCO
1. CC(C)=CCC(O)CO; Ea = 208 ± 8 kJ/mol, reaction energy -109 ± 2 kJ/mol  (addition)
2. C=C(C)C(C)OCCO; Ea = 229 ± 2 kJ/mol, reaction energy -54 ± 2 kJ/mol  (addition)
3. C=C(C)CCOCCO; Ea = 244 ± 2 kJ/mol, reaction energy -39 ± 2 kJ/mol  (addition)
4. C=CC(C)COCCO; Ea = 262 ± 2 kJ/mol, reaction energy -40 ± 2 kJ/mol  (addition)
COC(=S)COc1ccccc1
1. C=C(OC)SC1C=CC=CC1=O; Ea = 176 ± 4 kJ/mol, reaction energy 111 ± 4 kJ/mol  ([3,3] sigmatropic shift)
2. CO.S=C=COc1ccccc1; Ea = 330 ± 4 kJ/mol, reaction energy 173 ± 4 kJ/mol  (loss of methanol)
O=C=C1COBO1
1. O=CC1=COBO1; Ea = 277 ± 2 kJ/mol, reaction energy -82 ± 2 kJ/mol  ([1,3] hydrogen shift)
2. O=C1BOCC1=O; Ea = 292 ± 2 kJ/mol, reaction energy 75 ± 2 kJ/mol  ([1,3] shift of a group)
3. O=C=C1C=[O+][BH2-]O1; Ea = 310 ± 2 kJ/mol, reaction energy 151 ± 2 kJ/mol  (hydrogen shift)
4. C=C(C=O)OB=O; Ea = 395 ± 2 kJ/mol, reaction energy -56 ± 2 kJ/mol